Isomers, calculated energies in kcal/mol (gas phase, no zero-point energy; best shapes found; from a machine-learned potential)

C=C(C)COC(=O)[O-]  0.0
CC1(CC(=O)[O-])CO1  14.9 ± 0.3
C=C(C)/C=C(\[O-])OO  71.7 ± 0.3
C=C(C)CC(=O)O[O-]  76.8 ± 0.3
C=C(C)CC1([O-])OO1  84.4 ± 0.3
C=C([CH2-])CC(=O)OO  105.0 ± 0.3

CC1CNC(Cl)=N1  0.0
CC(C)=NC(=N)Cl  5.5 ± 0.5
C=CCNC(=N)Cl  11.3 ± 0.5
C/C=N/C(Cl)=N\C  17.0 ± 0.5
C[C@@H]1CN2[C@@H](Cl)N12  60.1 ± 0.5

COC(=O)[O-]  0.0
CC(=O)O[O-]  74.6 ± 0.2
C=C([O-])OO  80.5 ± 0.2
CC1([O-])OO1  83.7 ± 0.2
C=C(O)O[O-]  103.3 ± 0.2

C[C@@H]1[C@@H]2[C@@H](C=O)P21  0.0
C=CC(=P)CC=O  3.0 ± 0.5
C/C=C1/PC1C=O  5.2 ± 0.5
CC1P/C1=C\C=O  6.1 ± 0.5
CC1P/C1=C/C=O  6.7 ± 0.5
C/C=C1\[C@@H]2[C@H](O)P12  15.8 ± 0.5
C/C=C1/P/C1=C\O  19.9 ± 0.5
C[C@@H]1OC[C@H]2P=C12  23.2 ± 0.5

C=C(C(C)=O)c1ccc(N)cc1  0.0
C/C(=C\C=O)c1ccc(N)cc1  1.9 ± 0.8
C=C(CC=O)c1ccc(N)cc1  6.4 ± 0.8
C=C(c1ccc(N)cc1)C1CO1  28.9 ± 0.8
C=C(C1=CCC(=N)C=C1)C1CO1  56.2 ± 0.8

CC1=CO/C(=C/O)P1  0.0
C[C@@H]1[C@H]2O/C(=C/O)P12  20.3 ± 0.6
CC1=COC(C=[OH+])[P-]1  36.7 ± 2.1
CC1=C[OH+]/C(=C/O)[P-]1  58.0 ± 0.6

C=CC/C(C)=C\NCF  0.0
C=CC/C(C)=C/NCF  0.8 ± 0.6
C[C@@H]1C[C@]1(C)/C=N/CF  1.4 ± 0.6

C=CC(=O)CC(=O)C=S  0.0
O=C1CC2=CCSC1O2  7.0 ± 0.7
OC1=C2OC(=CCS2)C1  42.5 ± 0.7
O[C@@]12C[C@@]13C=CS[C@@H]2O3  42.6 ± 0.7

CCON(CC)C(=O)CC  0.0
C=CC(O)N(CC)OCC  25.2 ± 0.7
CCON(CC)[C@@H]1O[C@H]1C  35.5 ± 0.7

Cn1[nH]onc(N)[nH]1  0.0
Cn1[nH]o[nH]c(=N)[nH]1  19.4 ± 0.6
C/N=[NH+]/C(N)=N\O[NH-]  29.4 ± 2.1
CN1[N-]C(N)=NO[NH2+]1  37.4 ± 0.6